Computed reactions and their energies (gas phase, electronic energies; reactants and products apart; closed-shell steps only; from a machine-learned potential)

# CC1(F)NS1
1. C/C(F)=[NH+]\[S-]; reaction energy -1.2 ± 0.4 kcal/mol
2. CC1=NS1.F; reaction energy 15.3 ± 0.3 kcal/mol
3. CNC(F)=S; reaction energy -25.0 ± 0.3 kcal/mol
# NC(O)C[BH2-]N1C=[NH+]NC1
1. NC(O)CBN1CNNC1; reaction energy -17.9 ± 0.7 kcal/mol
2. NC(O)C[BH2-]N1C=N[NH2+]C1; reaction energy 12.0 ± 0.7 kcal/mol
3. N.O/C=C/[BH2-]N1C=[NH+]NC1; reaction energy 20.0 ± 0.7 kcal/mol
4. NC1(O)C[BH2-][NH+]2CNNC21; reaction energy -9.3 ± 0.7 kcal/mol
# CN1CC(O)CN1
1. C=NCC(O)CN; reaction energy -12.8 ± 0.5 kcal/mol
2. CN1CC=CN1.O; reaction energy 12.5 ± 0.5 kcal/mol
3. CN1C=CCN1.O; reaction energy 11.7 ± 0.5 kcal/mol
4. CNN(C)CC=O; reaction energy 9.1 ± 0.5 kcal/mol
5. CN(C)NCC=O; reaction energy 9.6 ± 0.5 kcal/mol
6. CN1CC(=O)CN1.[H][H]; reaction energy 22.5 ± 0.5 kcal/mol
# CC(C=N)C=O.CN/C=C\N=O
1. CNC=C=NO[C@@H](O)[C@H](C)C=N; reaction energy 0.6 ± 0.8 kcal/mol
2. CN[C@@H](CN=O)/N=C/[C@H](C)C=O; reaction energy -6.9 ± 0.8 kcal/mol
# C=CN(CC)C(C)CC
1. C/C=C\C.C/C=N/CC; reaction energy 14.3 ± 0.6 kcal/mol
2. C/C=N/C(C)CC.C=C; reaction energy 14.8 ± 0.6 kcal/mol
3. C/C=N\C(C)CC.C=C; reaction energy 18.5 ± 0.6 kcal/mol
4. C=CCC.C=CNCC; reaction energy 20.2 ± 0.6 kcal/mol
5. C/C=C\C.C=CNCC; reaction energy 18.8 ± 0.6 kcal/mol
6. CCN1[C@@H](C)CC[C@@H]1C; reaction energy -14.0 ± 0.6 kcal/mol
# CC[C@@H](C)S[C@@H](C)Cl
1. C=CSC(C)CC.Cl; reaction energy 19.9 ± 0.6 kcal/mol
2. C[CH-]/[S+]=C(\C)CC.Cl; reaction energy 51.1 ± 0.6 kcal/mol
3. C=CCC.CC(S)Cl; reaction energy 26.1 ± 0.6 kcal/mol
4. C=CCl.CCC(C)S; reaction energy 25.9 ± 0.6 kcal/mol
5. CC=S.CCC(C)Cl; reaction energy 19.7 ± 0.6 kcal/mol
6. CCCCSC(C)Cl; reaction energy 1.6 ± 0.6 kcal/mol
# CC(O)C(=O)C(C)(C)Cl
1. C=C(C)C(=O)C(C)O.Cl; reaction energy 15.9 ± 0.6 kcal/mol
2. C=CC(=O)C(C)(C)Cl.O; reaction energy 13.9 ± 0.6 kcal/mol
3. C/C(O)=C(\O)C(C)(C)Cl; reaction energy 11.8 ± 0.6 kcal/mol
4. CC(C)(Cl)C=O.CC=O; reaction energy 18.4 ± 0.6 kcal/mol
5. CC(=O)C(=O)C(C)(C)Cl.[H][H]; reaction energy 25.9 ± 0.6 kcal/mol
# N#CC(=C=O)S/N=C1/CO1
1. N#CC1=C2OCC(=O)N2S1; reaction energy -22.3 ± 0.7 kcal/mol
2. C=O.[C-]#[N+]SC(=C=O)C#N; reaction energy 14.5 ± 0.8 kcal/mol
3. O=C=C=C=NC1(N=S)CO1; reaction energy 32.6 ± 2.2 kcal/mol
4. N#CCOSC(=C=O)C#N; reaction energy -21.8 ± 0.7 kcal/mol
5. N#CC#COC1(N=S)CO1; reaction energy 51.9 ± 2.1 kcal/mol
6. O=C1C2=C=NC3(CO3)N1S2; reaction energy 61.2 ± 0.8 kcal/mol
# C=CC1CCN1F
1. C=CC1=NCC1.F; reaction energy -35.1 ± 0.5 kcal/mol
2. C=CC(F)N1CC1; reaction energy -33.3 ± 0.5 kcal/mol
3. C=CC1CC=N1.F; reaction energy -28.3 ± 0.5 kcal/mol
4. C=CC1CN1CF; reaction energy -34.3 ± 0.5 kcal/mol
5. C=CN1CCC1F; reaction energy -44.3 ± 0.5 kcal/mol
6. C=C[C@@H]1C[C@@H](F)N1; reaction energy -44.8 ± 0.5 kcal/mol
7. FC[C@@H]1[C@H]2CCN12; reaction energy -26.3 ± 0.5 kcal/mol
# C=N/N=C(\C)S.CNC1=P2(C)OC12
1. C=NN(C(C)=S)C1(NC)COP1C; reaction energy -17.4 ± 0.9 kcal/mol
2. [CH2-][N+]1(/N=C(\C)S)C(NC)=COP1C; reaction energy 29.9 ± 0.9 kcal/mol
# C=NOOC
1. C=O.CN=O; reaction energy -30.8 ± 0.3 kcal/mol
# C=C=C(C)C1(C)CO1
1. C=C1OCC(C)=C1C; reaction energy -43.3 ± 0.3 kcal/mol
2. C=C=C(C)C(C)C=O; reaction energy -19.6 ± 0.3 kcal/mol
3. C#C/C(C)=C(/C)CO; reaction energy -10.0 ± 0.3 kcal/mol
4. C=C1COC(C)=C1C; reaction energy -42.2 ± 0.3 kcal/mol
5. CC#CCCC(C)=O; reaction energy -26.4 ± 0.3 kcal/mol
6. C=C=C(C)C(=C)CO; reaction energy -10.7 ± 0.3 kcal/mol
7. C=C/C(C)=C(/C)C=O; reaction energy -35.7 ± 0.3 kcal/mol
8. C#C/C(C)=C(\C)CO; reaction energy -9.3 ± 0.3 kcal/mol
9. C=C1CO1.CC#CC; reaction energy 32.1 ± 0.3 kcal/mol